Loss of ethane, calculated (gas phase, no zero-point energy; products apart, ions in contact; closed-shell steps only; machine-learned potential)

(barrier, reaction energy; kcal/mol)
C=[N+](C)CC>>C=[N+]=C.CC  78.9 ± 0.3  +41.4 ± 0.3
CC[C@]1(C)CN(S)CC[C@H]1C>>C=C1CN(S)CCC1C.CC  114.4 ± 0.8  +22.2 ± 0.8
CCC(O)(Cl)C1CC1>>CC.O=C(Cl)C1CC1  88.7 ± 0.6  +6.4 ± 0.6
CBC(C)CCC>>C=C(C)BC.CC  91.5 ± 2.1  +16.6 ± 0.5
CCN(C)C(CC)(CC)CF>>C/C=C(\CF)N(C)CC.CC  101.8 ± 0.8  +14.8 ± 0.8
C#CC(N)(S)CC>>C#CC(N)=S.CC  76.1 ± 0.5  +4.4 ± 0.5
CC[C@H](S)C[C@@H](C)O>>CC.CC(O)CC=S  82.0 ± 0.6  +22.9 ± 0.6
CCSC=C(N)N>>CC.N=C(N)C=S  62.9 ± 0.5  +16.1 ± 0.5
CCC(C)(S)C=C=NC>>CC.CN=C=CC(C)=S  79.2 ± 0.6  +11.4 ± 0.6
CCC1C=C(C)CCN1>>CC.CC1=CC=NCC1  100.7 ± 0.6  +14.5 ± 0.6
CCC(=O)NC(C)SC>>CC.CSC(C)N=C=O  86.8 ± 0.6  +19.2 ± 0.6
CCC(O)(CC)N(P)C(N)N>>CC.CCC(=O)N(P)C(N)N  82.2 ± 0.8  -8.4 ± 0.8